Calculated reaction energies (gas phase, no zero-point energy; products apart, ions in contact; closed-shell steps only; from a machine-learned potential)

Reactions of C=CCC1CSCS1
* C1=CSCS1.C=CC, ΔE 22.7 ± 0.6 kcal/mol  (loss of propene)
* C=C/C=C/CSCS, ΔE 15.9 ± 0.6 kcal/mol
* C=CCC(=C)SCS, ΔE 19.3 ± 0.6 kcal/mol
* C[C@@H]1C[C@H]2CS[C@@H]1S2, ΔE -17.5 ± 0.6 kcal/mol
* C=CCCSCC=S, ΔE 18.7 ± 0.6 kcal/mol
Reactions of Clc1ccc(C2CSCS2)cc1
* [CH2-][S+]1SCC1c1ccc(Cl)cc1, ΔE 43.3 ± 0.8 kcal/mol  ([1,2] shift of a group)
* Cl.c1ccc(C2CSCS2)cc#1, ΔE 80.1 ± 0.8 kcal/mol  (loss of hydrogen chloride)
Reactions of C1CSCS1
* [CH2-][S+]1CCS1, ΔE 44.4 ± 0.4 kcal/mol  ([1,2] shift of a group)
* C1CS1.C=S, ΔE 42.6 ± 0.3 kcal/mol
* C=CSCS, ΔE 19.1 ± 0.3 kcal/mol
* C=S.CC=S, ΔE 42.0 ± 0.4 kcal/mol
* C=CS.C=S, ΔE 44.7 ± 0.4 kcal/mol
Reactions of ClCC1CSCS1
* ClC1CSCSC1, ΔE -0.9 ± 0.5 kcal/mol
* C=C1CSCS1.Cl, ΔE 18.3 ± 0.5 kcal/mol  (loss of hydrogen chloride)
* [CH2-][S+]1SCC1CCl, ΔE 46.5 ± 0.5 kcal/mol  ([1,2] shift of a group)
* C=CSC[S+]=C.[Cl-], ΔE 65.4 ± 0.5 kcal/mol  (loss of chloride)
* C=S.ClCC1CS1, ΔE 43.0 ± 0.5 kcal/mol
* SCS/C=C\CCl, ΔE 21.1 ± 0.5 kcal/mol
* SCS/C=C/CCl, ΔE 21.1 ± 0.5 kcal/mol
* C1SS1.C=CCCl, ΔE 38.9 ± 0.5 kcal/mol
* C=C(CCl)SCS, ΔE 22.4 ± 0.5 kcal/mol
* ClC1CCSCS1, ΔE 1.1 ± 0.5 kcal/mol
* C=S.S=CCCCl, ΔE 46.4 ± 0.5 kcal/mol
Reactions of N#CC1CSCS1
* N=C=CCSC=S, ΔE 30.8 ± 0.5 kcal/mol
* [CH2-][S+]1CC(C#N)S1, ΔE 43.5 ± 0.5 kcal/mol  ([1,2] shift of a group)
* C=C(C#N)SCS, ΔE 16.3 ± 0.5 kcal/mol
* N=C1[C@@H]2SC[C@H]1S2, ΔE 20.2 ± 0.5 kcal/mol
Reactions of CC(=O)NC1CSCS1
* C/C(O)=N\C1CSCS1, ΔE 13.9 ± 0.6 kcal/mol  ([1,3] hydrogen shift)
* CC(=O)/N=C/CSCS, ΔE 26.3 ± 0.6 kcal/mol
* C/C([O-])=N/C1CSC[SH+]1, ΔE 59.0 ± 0.6 kcal/mol  ([1,3] hydrogen shift)
* CC(=N)OC1CSCS1, ΔE 17.4 ± 0.6 kcal/mol  ([1,3] shift of a group)
* CC1=[NH+]C([S-])CSCO1, ΔE 46.6 ± 0.7 kcal/mol  ([1,5] shift of a group)
* C=C(O)NC1CSCS1, ΔE 27.3 ± 0.6 kcal/mol  ([1,3] hydrogen shift)
* C=C(NC(C)=O)SCS, ΔE 18.8 ± 0.6 kcal/mol
* C.O=C=NC1CSCS1, ΔE 17.2 ± 0.6 kcal/mol  (loss of methane)
* CSCS/C=N/C(C)=O, ΔE 21.7 ± 0.6 kcal/mol
Reactions of COCC1CSCS1
* CO/C=C/CSCS, ΔE 16.6 ± 0.6 kcal/mol
* COC1CSCSC1, ΔE -1.1 ± 0.6 kcal/mol
* COC/C=C/SCS, ΔE 20.7 ± 0.6 kcal/mol
* COCC(C=S)SC, ΔE 18.6 ± 0.6 kcal/mol
* C.O=CC1CSCS1, ΔE 0.2 ± 0.6 kcal/mol  (loss of methane)
Reactions of N#CCC1CSCS1
* N#C/C=C/CSCS, ΔE 20.5 ± 0.6 kcal/mol
* N#CC/C=C/SCS, ΔE 21.4 ± 0.6 kcal/mol
* C=C(CC#N)SCS, ΔE 20.6 ± 0.6 kcal/mol
* [C]1C[C@@H]2SCS[C@@H]2N1, ΔE 37.6 ± 0.6 kcal/mol
* N=C=CC1CSCS1, ΔE 27.2 ± 0.6 kcal/mol
* C=C1CSCS1.[C-]#[NH+], ΔE 44.5 ± 0.6 kcal/mol